Loss of hydrogen fluoride, calculated (electronic energies, gas phase; products apart; closed-shell steps only; ±0.6 kcal/mol)

(reaction energy, barrier; kcal/mol)
CCC(C)(C)C(C)(N)F | CCC(C)(C)C(C)=N.F | 15.4 | 42.5
CC(F)NSCO | C/C=N\SCO.F | 11.2 | 47.2
CC(C)=C(N)CF | C=C(C)C(=C)N.F | 8.5 | 60.8
NNCNCF | C=NCNN.F | 15.2 | 46.7
C[C@H]1N=CC=C[C@]1(F)P | CC1N=CC=CC1=P.F | 2.8 | 47.4
C=C(C)[C@]12C[C@H](F)N1N2C | C=C(C)C12C=CN1N2C.F | 36.8 | 76.6